Easiest reactions found, calculated (gas phase, no zero-point energy; products apart; closed-shell steps only; ±0.7 kcal/mol)

C=NNC[Si](O)(CF)NC

| product | barrier (kcal/mol) | reaction energy (kcal/mol) |
|---|---|---|
| C=N.C=N[Si](O)(CF)NC | 46.4 | -8.0 |
| CN[Si]1(CF)CNNCO1 | 50.3 | -0.2 |
| C/N=N/C[Si](O)(CF)NC | 64.9 | -3.5 |
| C=NNC/[Si](O)=N/C.CF | 78.5 | +47.3 |
| [CH]NNC[Si](O)(CF)NC | 81.3 | +40.2 |
| C/N=[Si](\O)CF.C=NNC | 83.0 | +51.7 |
| C=NNC.CN/[Si](O)=C\F | 91.1 | +62.0 |